Lowest calculated barriers found (gas phase, no zero-point energy; relative to separate molecules; ±0.8 kcal/mol)

product, barrier, reaction energy (kcal/mol)

C=CP(C)C.OCSC(O)F
C[C@@H](O[C@@H](F)SCO)P(C)C	51.7	-15.3
CP(C)CCOC(F)SCO	53.0	-15.5
C[C@@H](OCS[C@H](O)F)P(C)C	53.2	-15.1